Calculated barriers (gas phase, electronic energies; closed-shell steps only; from a machine-learned potential)

From COC1(C(C)C)CNC1
→ CC(C)C1=CNC1.CO: activation energy 320 ± 3 kJ/mol  (loss of methanol)


From CSC(C)(C)N(C)OCN
→ C=NC(C)(C)SC.NCO: activation energy 252 ± 3 kJ/mol
→ C=S.CC(C)N(C)OCN: activation energy 300 ± 9 kJ/mol
→ CN=O.CSC(C)(C)CN: activation energy 408 ± 9 kJ/mol


From C[C@]1(Cl)O[C@H](S)CC1=O
→ CC(O)(Cl)C(=O)CC=S: activation energy 180 ± 3 kJ/mol
→ C=C1OC(S)CC1=O.Cl: activation energy 185 ± 3 kJ/mol  (loss of hydrogen chloride)
→ CC(=O)C(=O)CC(S)Cl: activation energy 186 ± 3 kJ/mol
→ C=C(O)C(C)(Cl)OC=S: activation energy 233 ± 3 kJ/mol
→ CC1(Cl)OC=CC1=O.S: activation energy 252 ± 3 kJ/mol  (loss of hydrogen sulfide)
→ C[C@]1(Cl)O[C@H](S)C=C1O: activation energy 334 ± 3 kJ/mol  ([1,3] hydrogen shift)
→ CC(=O)C(C)(Cl)OC=S: activation energy 339 ± 3 kJ/mol